Easiest reactions found, calculated (gas phase, no zero-point energy; relative to separate molecules; products apart, ions in contact; closed-shell steps only; machine-learned potential)

{"reactant": "NCON=S.O=C1CC=CO1", "reactions_kcal_mol": [{"product": "NCON=[SH+].[O-]c1ccco1", "barrier": 31.7, "reaction_energy": 23.6, "error": 2.2, "type": "hydrogen transfer between molecules"}, {"product": "O=C1CCC(NCON=S)O1", "barrier": 55.5, "reaction_energy": -21.0, "error": 0.8, "type": "addition"}]}

* * *

{"reactant": "C=C(CN)N(C)N", "reactions_kcal_mol": [{"product": "C=C(C=[NH2+])[N-]C.N", "barrier": 64.4, "reaction_energy": 16.0, "error": 2.1, "type": "loss of ammonia"}, {"product": "CN(N)C1(C)CN1", "barrier": 66.9, "reaction_energy": 10.1, "error": 0.5}, {"product": "C=NC(=C)CN.N", "barrier": 71.7, "reaction_energy": -7.7, "error": 0.5, "type": "loss of ammonia"}]}

* * *

{"reactant": "CSN1CC2=NCC(C2)S1", "reactions_kcal_mol": [{"product": "C=C1CC(S/N=[S+]\\C)C[N-]1", "barrier": 29.0, "reaction_energy": 14.7, "error": 2.1, "type": "ring opening"}]}

* * *

{"reactant": "C=CCC([N+]#N)C(C)(C)C", "reactions_kcal_mol": [{"product": "C=CCC(C)[C+](C)C.N#N", "barrier": 101.6, "reaction_energy": -14.9, "error": 2.2, "type": "loss of nitrogen"}]}